Calculated relative energies of isomers, kcal/mol (gas phase, no zero-point energy; best shapes found)

isomer,energy
C=CC(=O)C(C)CCOC=O,0.0
C=CC(=O)[C@H]1CCO[C@@H](O)C1,4.1 ± 0.4
C=CC(=O)C(CC=O)CCO,13.9 ± 0.4
C=CC(=O)C(C=C)CC(O)O,16.2 ± 0.5
C=CC(=O)C(/C=C/O)CCO,20.4 ± 0.4
C[C@@H]1C(=O)[C@]12CCO[C@@H](O)C2,25.8 ± 0.4
C[C@H]1C(=O)[C@]12CCO[C@@H](O)C2,26.0 ± 0.4

---

isomer,energy
C=C(N=O)C(=C)C(=C)OC,0.0
CC/C(N=O)=C1C=C/1OC,26.7 ± 0.7
C=C(N=O)C1=CC1(C)OC,29.7 ± 0.7

---

isomer,energy
C#CSC(C)C(=O)O,0.0
C#CSC(=O)C(C)O,14.2 ± 0.6
C#CSC(O)(O)C=C,28.0 ± 0.6
C#CS[C@]1(O)O[C@@H]1C,38.7 ± 0.6

---

isomer,energy
S=C1NN/C1=C/Br,0.0
SC1=NN/C1=C/Br,6.5 ± 0.5
SC1N=N/C1=C/Br,8.2 ± 0.5
Br/C=C1/NN2SC12,25.4 ± 0.5
[NH-]/C(=C/Br)C1N=[S+]1,28.9 ± 2.1

---

isomer,energy
CC[C@]1(SC)CCCC[C@@H]1S,0.0
CC[C@@](C)(SC)[C@@H]1C[C@@H](C)S1,14.4 ± 0.8
C=CC[C@H](S)[C@@](C)(CC)SC,21.8 ± 0.8

---

isomer,energy
C/C=C(\C=O)CC(C)CC,0.0
C=C[C@H](C=O)C[C@@H](C)CC,6.2 ± 0.4
C=C/C(=C\O)CC(C)CC,9.6 ± 0.4